Computed reactions and their energies (gas phase, no zero-point energy; products apart; closed-shell steps only; ±0.5 kcal/mol)

reactant: F[C:1](F)([Cl:2])[CH:3](Cl)Br
product: F[C:1](F)=[C:3](Cl)Br.[ClH:2]
bonds: broken C1–Cl2, C3–H4; formed Cl2–H4
reaction energy: 26 kcal/mol

reactant: F[C:2](Cl)([F:1])[CH:3](Cl)[Br:4]
product: F[C@:2](Cl)([C@@H:3](Cl)[F:1])[Br:4]
bonds: broken F1–C2, C3–Br4; formed F1–C3, C2–Br4
reaction energy: 7 kcal/mol

reactant: F[C:2](Cl)([F:1])[CH:3](Cl)Br
product: F/[C:2](Cl)=[C:3](\Cl)Br.[FH:1]
bonds: broken F1–C2, C3–H4; formed F1–H4
reaction energy: 23 kcal/mol

reactant: F[C:1](F)([Cl:2])[CH:3](Cl)[Br:4]
product: F[C:1](F)=[CH:3]Cl.[Cl:2][Br:4]
bonds: broken C1–Cl2, C3–Br4; formed Cl2–Br4
reaction energy: 37 kcal/mol